Calculated start, saddle point and product (gas phase, electronic energies; ±3 kJ/mol)

CC/N=C(\C)CNCO → C=O.CC/N=C(\C)CN (loss of formaldehyde)

Reactant (Å):
C -0.6 -0.8 3.1
C -1.5 0.1 2.2
N -0.7 0.7 1.1
C -0.7 0.2 -0.1
C -1.6 -0.9 -0.5
C 0.2 0.9 -1.1
N 1.1 -0.1 -1.6
C 2.2 0.6 -2.3
O 3.2 1.1 -1.4
H -1.2 -1.2 3.9
H -0.2 -1.6 2.6
H 0.2 -0.1 3.5
H -2.3 -0.6 1.8
H -2.0 0.9 2.7
H -1.4 -1.1 -1.6
H -1.4 -1.8 0.0
H -2.6 -0.6 -0.5
H 0.7 1.7 -0.6
H -0.4 1.4 -1.9
H 0.7 -0.7 -2.2
H 1.9 1.4 -3.0
H 2.7 -0.2 -3.0
H 3.3 0.4 -0.8

Transition state (Å), 171 kJ/mol above it:
C -0.5 -0.8 3.0
C -1.5 0.1 2.2
N -0.7 0.7 1.1
C -0.7 0.3 -0.0
C -1.5 -1.0 -0.5
C 0.1 0.9 -1.1
N 1.3 0.1 -1.5
C 2.3 0.8 -2.4
O 3.4 0.7 -1.5
H -1.1 -1.2 3.8
H -0.1 -1.6 2.4
H 0.3 -0.2 3.4
H -2.3 -0.5 1.8
H -1.9 0.9 2.8
H -1.2 -1.3 -1.5
H -1.3 -1.8 0.2
H -2.6 -0.8 -0.5
H 0.5 1.9 -0.7
H -0.5 1.1 -2.0
H 1.0 -0.8 -1.7
H 1.9 1.7 -2.7
H 2.4 0.1 -3.3
H 2.3 0.2 -0.8

Product (Å), at 52 kJ/mol:
C -0.6 -0.7 3.0
C -1.6 0.1 2.2
N -0.9 0.6 1.1
C -0.9 0.1 -0.1
C -1.7 -1.2 -0.4
C -0.1 0.7 -1.2
N 1.0 -0.1 -1.6
C 3.3 1.5 -2.4
O 4.2 1.2 -1.6
H -1.1 -1.1 3.9
H -0.2 -1.6 2.5
H 0.2 -0.1 3.4
H -2.4 -0.6 1.9
H -2.0 0.9 2.8
H -1.4 -1.5 -1.4
H -1.5 -2.0 0.3
H -2.8 -0.9 -0.5
H 0.3 1.7 -0.8
H -0.7 0.9 -2.1
H 0.7 -1.0 -2.0
H 2.6 2.2 -2.3
H 3.3 0.9 -3.3
H 1.6 -0.3 -0.9

Changing bonds at start, saddle and product (Å; atoms numbered as listed): N7–C8 1.44, 1.55, 2.87; O9–H23 0.96, 1.40, 3.06; N7–H23 2.38, 1.19, 1.01